Calculated reactions (electronic energies, gas phase; relative to the pair in contact; products in contact)

C[OH:3].[O-]/C=[CH:1]/C=[NH:2]>>C[OH:3].[O-]C=[C:1]=C[NH2:2]
broken C1-H4, H5-O3; formed N2-H5, H4-O3
barrier 153 ± 2 kJ/mol; ΔE +151 ± 2 kJ/mol

---

O=C(Cl)CC1[CH2:1][O:2]1.[O-][N+]([O-])=[CH2:3]>>O=C(Cl)CC([CH2:1][CH2:3][N+](=O)[O-])[O-:2]
broken C1-O2; formed C1-C3
barrier 78 ± 3 kJ/mol; ΔE -111 ± 3 kJ/mol

C=[N+]([O-])[O-:3].O=C(Cl)C[CH:1]1C[O:2]1>>C=[N+]([O-])[O:3][CH:1](CC(=O)Cl)C[O-:2]
broken C1-O2; formed C1-O3
barrier 109 ± 3 kJ/mol; ΔE +32 ± 3 kJ/mol

O=C(Cl)C[CH:1]1[CH2:2][O:3]1.[O-][N+]([O-])=[CH2:4]>>O=C(Cl)C/[CH:1]=[CH:2]/[O-:3].O=[N+]([O-])[CH3:4]
broken C1-O3, C2-H5; formed H5-C4
barrier 239 ± 9 kJ/mol; ΔE -90 ± 3 kJ/mol

C=[N+]([O-])[O-:4].O=C(Cl)C[CH:1]1[CH2:2][O:3]1>>C=[N+]([O-])[OH:4].O=C(Cl)C[C:1](=[CH2:2])[O-:3]
broken C1-H5, C2-O3; formed H5-O4
barrier 255 ± 9 kJ/mol; ΔE -58 ± 3 kJ/mol